Substituent effects on [R]C(N)(O)CC#N (loss of water), computed (electronic energies, gas phase; closed-shell steps only; lowest routes found; machine-learned potential, ±0.6 kcal/mol)

R = dimethylamino: CN(C)C(N)(O)CC#N → CN(C)C(=N)CC#N.O

barrier, kcal/mol
N#CCC(N)O → N#CCC=N.O: 60
CN(C)C(N)(O)CC#N → CN(C)C(=N)CC#N.O: 41
N#CCC(N)(O)C(F)F → N#CCC(=N)C(F)F.O: 63
CP(C)C(N)(O)CC#N → CP(C)C(=N)CC#N.O: 53
CS(=O)C(N)(O)CC#N → CS(=O)C(=N)CC#N.O: 60
N#CCC(N)(O)c1ccccc1 → N#CCC(=N)c1ccccc1.O: 58
N#CCC(N)(O)C1CCC1 → N#CCC(=N)C1CCC1.O: 58